[3+2] cycloaddition, calculated (gas phase, electronic energies; relative to the pair in contact; closed-shell steps only; ±0.9 kcal/mol)

(barrier, reaction energy; kcal/mol)
CS(=O)(=O)CC(=O)OO.[N-]=[N+]=[N-] | CS(=O)(=O)CC1(OO)[N-]N=NO1 | 27.3 | 23.6
CC(=O)OO.[N-]=[N+]=[N-] | CC1(OO)N=N[N-]O1 | 30.5 | 28.4
O=C(CC1CC1)OO.[N-]=[N+]=[N-] | OOC1(CC2CC2)N=N[N-]O1 | 31.3 | 28.8
O=C(Cc1ccco1)OO.[N-]=[N+]=[N-] | O=C(C[C@]12[N-]N=N[C@H]1C=CO2)OO | 41.2 | 13.5
O=C(Cc1ccco1)OO.[N-]=[N+]=[N-] | O=C(C[C@]12N=N[N-][C@H]1C=CO2)OO | 42.2 | 14.3